Calculated barriers (gas phase, no zero-point energy; relative to separate molecules)

product, barrier (kJ/mol)

Start: C#CC(=S)C=S.NSC(O)=C=O
C#CC(=S)CSC(=O)C(=O)SN	19 ± 4
NSC1(O)SC(C=S)=C=CC1=O	73 ± 4
NSC(=C=O)O/C=C/C(=S)C=S	168 ± 4

---

Start: C=N[C@@]12C[C@]1(Cl)N(N)[C@H](F)S2
NN1[C@H](F)SC2=NCC[C@@]21Cl	160 ± 3
C=N[C@@]12C[C@]1(Cl)N([NH3+])[C-](F)S2	258 ± 3
C=N[C@]1(CN)S[C@@H](F)N=C1Cl	267 ± 9

---

Start: CC(C)NCl
CC(C)=N.Cl	217 ± 2
CC1CN1.Cl	240 ± 2
CCCNCl	444 ± 2